Computed reactions, easiest found (gas phase, electronic energies; products apart)

**NN1CCPC(=S)C1CO**
  [NH-]N1CCPC(=[SH+])C1CO   activation energy 36.6 ± 2.1 kcal/mol, energy change +32.6 ± 0.7 kcal/mol  ([1,5] hydrogen shift)
  NN1CCPC(S)=C1CO   activation energy 57.2 ± 0.8 kcal/mol, energy change -3.2 ± 0.7 kcal/mol  ([1,3] hydrogen shift)
  N/N=C\CP/C(S)=C/CO   activation energy 70.5 ± 0.8 kcal/mol, energy change +2.3 ± 0.7 kcal/mol
  C=O.NN1CCPC(=S)C1   activation energy 94.8 ± 0.7 kcal/mol, energy change +22.2 ± 0.7 kcal/mol  (loss of formaldehyde)